Calculated barriers (gas phase, no zero-point energy; relative to separate molecules; closed-shell steps only)

# C#CCCN=C
* C=C=CCN=C, Ea = 33 ± 1 kcal/mol  ([3,3] sigmatropic shift)
* C1=CCNCC=1, Ea = 59 ± 1 kcal/mol
* C=NCC1=CC1, Ea = 68 ± 1 kcal/mol
* C1=C2CCN2C1, Ea = 79 ± 1 kcal/mol
* C=NC1CC1=C, Ea = 79 ± 2 kcal/mol
* [C-]#[N+]CCC#C.[H][H], Ea = 88 ± 1 kcal/mol  (loss of hydrogen)
* C1=CCN=CC1, Ea = 89 ± 1 kcal/mol
* C=C1CC=NC1, Ea = 95 ± 2 kcal/mol

# C/N=C\NC(C)=O.C=[N+](C)[O-]
* C/N=C\N(O)C(C)=O.C=NC, Ea = 67 ± 1 kcal/mol